Isomers, calculated energies in kJ/mol (gas phase, electronic energies; best shapes found)

C/C(=N/S)C(O)[SiH3] < C[C@@H]1NSO[C@@H]1[SiH3] < C[C@H](N=S)[C@H](O)[SiH3]
0, 21 ± 9, 82 ± 9

---

C=NBC(Cl)(OC)C(O)O < CO[C@]1(Cl)BN(C)O[C@@H]1O < COC(Cl)(BN(C)O)C=O < C=[N+]1[BH2-][C@@](Cl)(OC)[C@@H](O)O1
0, 60 ± 3, 99 ± 3, 142 ± 3

---

COC(=O)C(C)ON < CC(ON)C(=O)CO < C[C@H](ON)[C@@]1(O)CO1 < [CH2-]/[O+]=C(/O)C(C)ON
0, 37 ± 2, 112 ± 2, 329 ± 2

---

C=C1[C@H](C)C[Si@@H]1C < C=C[C@@H]1C[Si@@H](C)C1 < C[Si@H]1C[C@H]2C[C@]21C < C=[SiH]C(=C)C(C)C
0, 1 ± 2, 14 ± 2, 102 ± 2

---

N=C1CS[C@H]2CCC[C@@H]1N2 < N/C(=C\S)C1CCCC=N1 < N=C(CS)C1CCCC=N1
0, 43 ± 3, 50 ± 3

---

C#CC1OC(=O)C1=C < C#CC(=O)OC=C=C < C=C=C1OC=C=CO1
0, 78 ± 1, 257 ± 1

---

N=C1C=CC(CON)=C1Cl < NOC/N=C1\C=CC=C1Cl < [NH-]OC/[NH+]=C1\C=CC=C1Cl < NOCNC1=C(Cl)C=C=C1 < NOCNC1=CC=C=C1Cl
0, 23 ± 9, 129 ± 9, 250 ± 9, 251 ± 9

---

CCNC(=C=C=O)C1([SiH3])CS1 < CCN1[SiH2]C2(CS2)C1=C=CO < C/C=N/C(=C=CO)C1([SiH3])CS1 < C=NC(=C=C(C)O)C1([SiH3])CS1 < C/C=N/C(C#CO)=C(\[SiH3])CS ≈ CC/N=C(C#CO)/C([SiH3])=C\S < CC/N=C(\C#CO)C1([SiH3])CS1
0, 34 ± 3, 89 ± 3, 91 ± 3, 109 ± 3, 109 ± 3, 111 ± 3

---

F[C@H]1OCC[C@H]1Cl < CC(F)O/C=C/Cl < FCCO/C=C/Cl
0, 67 ± 2, 113 ± 2

---

CNC#CC(N)=O < CNC#CC(=N)O < CN=C=C=C(N)O < C[NH+]=C=CC(=N)[O-]
0, 47 ± 2, 56 ± 2, 162 ± 2